Computed activation energies (gas phase, no zero-point energy; relative to separate molecules)

Reactant: C=[N+]=[N-].COCC=O
Product: COCC1N=NCO1
Barrier: 17.6 ± 0.6 kcal/mol

Reactant: C=[N+]=[N-].COCC=O
Product: N#N.[CH2-][O+](C)CC=O
Barrier: 29.2 ± 0.6 kcal/mol

Reactant: C=[N+]=[N-].COCC=O
Product: C=NN1OC1COC
Barrier: 33.2 ± 0.6 kcal/mol

Reactant: C=[N+]=[N-].COCC=O
Product: C#[N+][N-]C(O)COC
Barrier: 38.6 ± 0.6 kcal/mol

Reactant: C=[N+]=[N-].COCC=O
Product: C=NNC(=O)COC
Barrier: 50.1 ± 0.6 kcal/mol


Reactant: C=[N+]=[N-].CSC=O
Product: CSC1CN=NO1
Barrier: 17.5 ± 0.5 kcal/mol

Reactant: C=[N+]=[N-].CSC=O
Product: CSC1CO1.N#N
Barrier: 24.7 ± 0.5 kcal/mol

Reactant: C=[N+]=[N-].CSC=O
Product: CSC1N=NCO1
Barrier: 25.0 ± 0.5 kcal/mol

Reactant: C=[N+]=[N-].CSC=O
Product: C=NN(C=O)SC
Barrier: 33.4 ± 0.5 kcal/mol

Reactant: C=[N+]=[N-].CSC=O
Product: C#[N+][N-]C(O)SC
Barrier: 43.7 ± 0.6 kcal/mol


Reactant: C=O.CNC
Product: CN(C)CO
Barrier: 19.0 ± 0.4 kcal/mol

Reactant: C=O.CNC
Product: CN(C)C=O.[H][H]
Barrier: 54.5 ± 0.3 kcal/mol

Reactant: C=O.CNC
Product: CNCOC
Barrier: 57.9 ± 0.3 kcal/mol

Reactant: C=O.CNC
Product: C.CNC=O
Barrier: 75.2 ± 2.0 kcal/mol

Reactant: C=O.CNC
Product: CNCCO
Barrier: 85.9 ± 0.3 kcal/mol